Loss of hydrogen fluoride, calculated (electronic energies, gas phase; relative to separate molecules; products apart, ions in contact; closed-shell steps only; from a machine-learned potential)

(barrier, reaction energy; kcal/mol)
- C=C(N)C(F)(/C=N/S)NC → C=C(N)C(/C=N/S)=N\C.F: 37 ± 1, 11 ± 1
- CC(C)OF.S=C(Br)C1CS1 → CC(C)[O-].F.S=C(Br)C1C=[S+]1: 42 ± 2, 6 ± 2
- NC(F)C#CN=S → F.N=CC#CN=S: 43 ± 2, 12 ± 2
- C=C(C)/C(C)=N/C(C)(F)CC → C=C(C)C(=C)/N=C(/C)CC.F: 50 ± 1, 16 ± 1
- CC1(F)CCN=C1O → CC1=CCN=C1O.F: 57 ± 1, 8 ± 1
- CC(F)C1=C=CSCN1 → C=CC1=C=CSCN1.F: 60 ± 1, 14 ± 1
- OC1=C(C(F)CF)CC1 → F.OC1=C(/C=C/F)CC1: 61 ± 1, 12 ± 1
- OC1=C(C(F)CF)CC1 → C=C(F)C1=C(O)CC1.F: 67 ± 1, 6 ± 1
- FC1(Cl)CCC1 → ClC1=CCC1.F: 68 ± 1, 19 ± 1
- COC(C)(C)C(F)F → CC1(C)OCC1F.F: 96 ± 1, 15 ± 1